Loss of ammonia, calculated barrier and reaction energy (electronic energies, gas phase; products apart; closed-shell steps only; ±2 kJ/mol)

barrier, reaction energy in kJ/mol
CC[C@@H](N)[C@H](C)NC>>C/C=C/C(C)NC.N  326  61
C=CC(CN)[Se]C>>C=CC(=C)[Se]C.N  288  54
CC[C@@H](N)[C@H](C)NC>>CC/C=C(/C)NC.N  315  44
CC[C@@H]([C@H](C)F)[C@](N)(O)F>>CC[C@H](C(=O)F)[C@H](C)F.N  182  21
NN/C=C\NCBr>>N.N=C/C=N/CBr  167  -29
CC(Br)C(N)(N)O>>CC(Br)C(N)=O.N  155  -13